[3,3] sigmatropic shift, calculated barrier and reaction energy (gas phase, electronic energies; from a machine-learned potential)

barrier, reaction energy in kcal/mol
O=C=C=C=NC1CC1=O → C=c1cnc(=C=C=O)o1: 12.3 ± 0.6, -32.5 ± 0.7
CC#COC(C)C(N)=C=N → C/C=C(/N)C(=N)C(C)=C=O: 14.9 ± 0.7, -55.1 ± 0.7
Cc1cooc1=N → CC1(C=O)NC1=O: 18.7 ± 2.1, -31.3 ± 0.5
C=CN(CC)CN=C → C=NCC/C=N/CC: 31.1 ± 0.6, -7.1 ± 0.6
C=C1CNC(=C)C(=O)C1 → C=C1CCC(=N)C(=O)C1: 46.1 ± 0.7, -9.3 ± 0.6
C/C=C(/C)C(Cl)N=C=O → C/C(=C/Cl)C(C)OC#N: 47.1 ± 0.6, 22.6 ± 0.6